Calculated reactions (gas phase, no zero-point energy; relative to separate molecules; from a machine-learned potential, ±3 kJ/mol)

C1NC1[SH:1].c1cc[cH:3][n:2]c1 → C1=C[NH:2][C@H:3]([S:1][C@@H]2CN2)C=C1 (addition): broken S1–H4; formed S1–C3, H4–N2; Ea = 92 kJ/mol

SC1C[NH:1]1.c1cc[cH:3][n:2]c1 → S[C@@H]1C[N:1]1[C@H:3]1C=CC=C[NH:2]1 (addition): broken N1–H4; formed N1–C3, H4–N2; Ea = 209 kJ/mol

C1NC1[SH:1].c1c[cH:3]cc[n:2]1 → C1=C[CH:3]([S:1]C2CN2)C=C[NH:2]1 (addition): broken S1–H4; formed S1–C3, H4–N2; Ea = 215 kJ/mol

SC1C[NH:1]1.c1cn[cH:3][cH:2]c1 → S[C@@H]1C[N:1]1[C@H:3]1N=CC=C[CH2:2]1 (addition): broken N1–H4; formed N1–C3, H4–C2; Ea = 252 kJ/mol

SC1N[CH2:1]1.c1c[cH:3]nc[cH:2]1 → S[C@H]1N[C@H:1]1[C@H:2]1C=C[CH2:3]N=C1 (addition): broken C1–H4; formed C1–C2, H4–C3; Ea = 296 kJ/mol

SC1N[CH2:1]1.c1c[cH:3]cc[n:2]1 → S[C@H]1N[C@H:1]1[CH:3]1C=C[NH:2]C=C1 (addition): broken C1–H4; formed C1–C3, H4–N2; Ea = 334 kJ/mol